Computed reactions, easiest found (electronic energies, gas phase; reactants and products apart; machine-learned potential)

C#C.C=CO
1. C=CCC=O; barrier 112 ± 1 kJ/mol, ΔE = -191 ± 1 kJ/mol  (addition)
2. C=COC=C; barrier 224 ± 1 kJ/mol, ΔE = -127 ± 1 kJ/mol  (addition)
3. C#CC(C)O; barrier 286 ± 1 kJ/mol, ΔE = -102 ± 1 kJ/mol  (addition)

C#C[SiH3].C=CO
1. O=CC/C=C/[SiH3]; barrier 104 ± 2 kJ/mol, ΔE = -157 ± 2 kJ/mol  (addition)
2. C=C([SiH3])CC=O; barrier 114 ± 2 kJ/mol, ΔE = -155 ± 2 kJ/mol  (addition)
3. C#C[SiH2]OC=C.[H][H]; barrier 161 ± 2 kJ/mol, ΔE = -70 ± 2 kJ/mol
4. C#C.C=CO[SiH3]; barrier 166 ± 2 kJ/mol, ΔE = -48 ± 2 kJ/mol
5. OCCC=C=[SiH2]; barrier 170 ± 2 kJ/mol, ΔE = -8 ± 2 kJ/mol  (addition)
6. CC(O)C=C=[SiH2]; barrier 180 ± 2 kJ/mol, ΔE = -20 ± 2 kJ/mol  (addition)
7. C=CO/C=C/[SiH3]; barrier 225 ± 2 kJ/mol, ΔE = -101 ± 2 kJ/mol  (addition)

C#Cc1ccc(C(F)(F)F)cc1.C=CO
1. C=C(CC=O)c1ccc(C(F)(F)F)cc1; barrier 115 ± 4 kJ/mol, ΔE = -185 ± 4 kJ/mol  (addition)